[1,2] shift of a group, calculated (gas phase, no zero-point energy; closed-shell steps only)

barrier in kcal/mol
- O=C1C=CC([O-])(O)C(C2CCC2)=C1 → O=C1C=CC([O-])=CC1(O)C1CCC1: 16.9 ± 0.5
- O=C(Br)N1[C]C(Cl)=CC1 → O=C(Br)C1=NCC=C1Cl: 30.7 ± 0.6
- CC(CN)N1CSN1C → C/N=S1\CN1C(C)CN: 32.6 ± 2.1
- C/N=C1/CC(F)CNO1 → C/N=C1/CC(F)C[NH+]1[O-]: 43.2 ± 0.7
- NC(=O)C(=C=C=S)C(P)Cl → NC(=O)C(=C=C=S)C=[PH2]Cl: 46.6 ± 2.1
- C1COSC1 → O=S1CCC1: 50.7 ± 2.0
- CC(C)C1CN1[N+](=O)[O-] → CC(C)C1CN1ON=O: 54.5 ± 2.1
- O=[N+]([O-])C1CN1c1ccc(C(F)(F)F)cc1 → O=NOC1CN1c1ccc(C(F)(F)F)cc1: 60.0 ± 1.1
- CSOCON → CSOC[NH2+][O-]: 64.4 ± 2.0
- CP1CCCOC1 → C=P1(C)CCCO1: 68.9 ± 0.5